Calculated barriers (gas phase, no zero-point energy; relative to separate molecules)

reaction, barrier (eV)
FC(F)(F)OC1C=CCC1.O>>O[C@@H]1CC[C@@H](OC(F)(F)F)C1  2.31 ± 0.03
FC(F)(F)OC1C=CCC1.O>>O[C@@H]1CC[C@H](OC(F)(F)F)C1  2.41 ± 0.03
FC(F)(F)OC1C=CCC1.O>>O[C@@H]1CCC[C@H]1OC(F)(F)F  2.56 ± 0.03
CC/C=C(/CS)C(C)CCC>>CCC[C@@H](C)[C@@]1(CCC)CS1  2.27 ± 0.03
CC/C=C(/CS)C(C)CCC>>C/C=C(\CS)CCC.C=CC  2.51 ± 0.03
CC/C=C(/CS)C(C)CCC>>C=C(/C=C/C)C(C)CCC.S  2.92 ± 0.04
CC[C@@H](SN)[C@@H](C)OS>>C/C=C/C(C)OS.[NH3+][S-]  2.08 ± 0.03
CC[C@@H](SN)[C@@H](C)OS>>C=CC(CC)SN.OS  2.63 ± 0.03
C#N.C1=CC(c2ccccc2)CC1>>C=NC1C=C(c2ccccc2)CC1  1.85 ± 0.04
C#N.C1=CC(c2ccccc2)CC1>>C=N[C@@H]1C=CC[C@@H]1c1ccccc1  2.15 ± 0.04
C1=CCCC1.C=CC=C>>C1=CC[C@H]2CCC[C@H]2C1  1.01 ± 0.02
C1=CCCC1.C=CC=C>>C/C=C\CC1C=CCC1  1.96 ± 0.09
C1=CCCC1.C=CC=C>>C=C[C@@H](C)[C@H]1C=CCC1  3.66 ± 0.02
N#CC1(Br)CCO1>>Br.N#CC1=CCO1  2.00 ± 0.02
N#CC1(Br)CCO1>>N#CC(=O)CCBr  2.67 ± 0.02
N#CC1(Br)CCO1>>C=C.N#CC(=O)Br  2.69 ± 0.02
N#CC1(Br)CCO1>>N#C[C@@H]1OC[C@@H]1Br  3.40 ± 0.02
N#CC1(Br)CCO1>>N=C=C(Br)CC=O  3.83 ± 0.02